Reactions found by calculation (gas phase, electronic energies; reactants and products apart)

C/[CH:1]=C\N=[CH:2]/[CH:3]=[S:4] → C[C@@H:1]1C=N[C@H:2]2[C@@H:3]1[S:4]2 (rearrangement): formed C1–C3, C2–S4; activation energy 29 ± 1 kcal/mol, reaction energy -19 ± 1 kcal/mol

S=C/[CH:3]=N\C=[CH:2]/[CH3:1] → S=C[CH:3]1N=C[CH2:2][CH2:1]1 (rearrangement): broken C1–H4; formed C1–C3, C2–H4; activation energy 68 ± 2 kcal/mol, reaction energy -16 ± 1 kcal/mol

CP(C)SC[NH2:1].FC1O/C1=[CH:2]\F → CP(C)SC[NH2+:1][C@@H:2](F)[C-]1O[C@@H]1F (addition): formed N1–C2; activation energy 36 ± 1 kcal/mol, reaction energy 26 ± 1 kcal/mol

CP(C)SC[NH2:1].F[CH:5]1O/[C:4]1=[CH:3]\[F:2] → CP(C)SC[NH:1][C:4]1=[CH:3][CH:5](F)O1.[FH:2] (exchange): broken N1–H6, F2–C3, C4–C5; formed N1–C4, H6–F2, C3–C5; activation energy 53 ± 1 kcal/mol, reaction energy -28 ± 1 kcal/mol

CP(SCN)[CH3:1].F/C=[C:2]1/C(F)[O:3]1 → CP(SCN)[CH2:1]/[C:2](=C\F)C(F)[OH:3] (two become one): broken C1–H4, C2–O3; formed C1–C2, H4–O3; activation energy 66 ± 1 kcal/mol, reaction energy -56 ± 1 kcal/mol

CC/N=[C:1](/C)[CH2:2][NH:3][F:4] → CC/N=[C:1](/C)[F:4].[CH2:2]=[NH:3] (fragmentation): broken C1–C2, N3–F4; formed C1–F4; activation energy 45 ± 1 kcal/mol, reaction energy -33 ± 1 kcal/mol

CC/N=C(/C)[CH2:1][NH:2][F:3] → CC/N=C(/C)[CH:1]=[NH:2].[FH:3] (loss of hydrogen fluoride): broken C1–H4, N2–F3; formed F3–H4; activation energy 45 ± 1 kcal/mol, reaction energy -38 ± 1 kcal/mol

CC/N=[C:1](/C)[CH2:2][NH:3][F:4] → CC/N=[C:1](/C)[N:3]=[CH2:2].[FH:4] (loss of hydrogen fluoride): broken C1–C2, N3–F4, N3–H5; formed C1–N3, F4–H5; activation energy 50 ± 1 kcal/mol, reaction energy -36 ± 1 kcal/mol

C/C(CNF)=[N:3]/[CH2:2][CH3:1] → CC(CNF)=[NH:3].[CH2:1]=[CH2:2] (loss of ethylene): broken C1–H4, C2–N3; formed N3–H4; activation energy 69 ± 1 kcal/mol, reaction energy 17 ± 1 kcal/mol

CC/[N:1]=[C:2](/C)C[NH:3]F → CC[NH:1][C:2]1(C)C[N:3]1F (rearrangement): broken N3–H4; formed N1–H4, C2–N3; activation energy 70 ± 1 kcal/mol, reaction energy 9 ± 1 kcal/mol

C/C(=N/[CH2:1]C)[CH2:2][NH:3]F → CC(/N=[CH:1]/C)=[CH2:2].F[NH2:3] (fragmentation): broken C1–H4, C2–N3; formed N3–H4; activation energy 71 ± 2 kcal/mol, reaction energy 15 ± 1 kcal/mol